Isomers, calculated energies in kJ/mol (gas phase, no zero-point energy; best shapes found)

CCC(=S)/C(C)=N\N < C=C(NN)C(=S)CC < C=C([NH+]=N)C([S-])CC < C=C([N-]N)C(=[SH+])CC
0, 40 ± 2, 196 ± 9, 205 ± 9

C/[N+]([O-])=C\C#N ≈ CO/N=C\C#N < C=N/C=C\N=O < O/N=C\C1=NC1 < CN=C=CN=O < CN=C=C=NO
0, 0, 109 ± 2, 120 ± 2, 124 ± 2, 163 ± 2

C[C@@H]1CC[C@H]2B(Cl)C[C@@H]12 < C=CB1[C@H](C)CC[C@H]1Cl < C=C1B[C@H](Cl)CC[C@H]1C < C[C@H]1C=CB[C@H](Cl)CC1 < C[C@@H]1CC[C@@H](Cl)B2C[C@H]21
0, 96 ± 3, 104 ± 3, 114 ± 3, 188 ± 3

CC1(F)CSCO1 < CC(F)CSC=O < C/C(F)=C/SCO < C/C(F)=C\SCO < C=C(F)CSCO < CC1(CF)OCS1
0, 8 ± 2, 81 ± 2, 82 ± 2, 91 ± 2, 112 ± 2

CC1=CCC(C)=C(O)O1 < CC(=C=O)C/C=C(/C)O < C=C=CCC(C)=C(O)O < CC1=[O+][C-](O)[C@@]2(C)C[C@@H]12
0, 55 ± 2, 135 ± 2, 250 ± 2

CC/C=C(\O)C(C)=O < CC/C=C(/O)C(C)=O < C/C=C/C(O)=C(/C)O
0, 21 ± 1, 73 ± 1